Computed reactions and their energies (gas phase, no zero-point energy; ±0.6 kcal/mol)

reaction, reaction energy (kcal/mol)
CCC/C(O)=N\CC -> CCCC(=O)NCC | -13.9